Isomers by computed energy, kcal/mol (gas phase, no zero-point energy; best shapes found; machine-learned potential, ±0.6 kcal/mol)

| isomer | energy |
|---|---|
| N#CC(N)=C=C(F)Cl | 0.0 |
| N#C/C([C]F)=C(/N)Cl | 15.4 |
| N#CC(N)(Cl)C#CF | 22.1 |
| N#C/C(N)=C(\Cl)[C]F | 24.5 |
| N#CC1(Cl)[C-]=C(F)[NH2+]1 | 60.1 |